Addition: 10 computed examples (electronic energies, gas phase; relative to separate molecules; closed-shell steps only; ±0.8 kcal/mol)

(reaction energy; kcal/mol)
C=C(N)C(S)Cl.O=C=CC(O)F → N=C(C/C(O)=C\[C@@H](O)F)[C@H](S)Cl: -20
C[C@H]1N[C@@H](N)N1.O=C(F)/C=C\F → CC1NC(N)[NH+]1C(F)/C=C(/[O-])F: 3
O=C=C=C=CCl.OC1=C(O)ON1 → O=C=C=C(CCl)C1(O)ONC1=O: -63
C=C/C(Br)=N/O.C=C1CC=CP1 → C=C1C[C@@H]([C@@H](C)/C(Br)=N/O)C=P1: -29
C#CC(=O)CF.C=CCC(=S)S → C=C/C=C(\S)S/C=C/C(=O)CF: -41
C#CSC(C)F.O=C(O)O → CC(F)S/C=C/OC(=O)O: -28
C/C(C=O)=C\N.C/N=N\C#CCl → C=NN(C#CCl)C(O)/C(C)=C/N: -15
CC(O)/C=C\O.FC1C=CN1 → C[C@@H](/C=C\O)O[C@H]1C[C@@H](F)N1: -29
C/C=C(/O)P.CC(=O)/C=N\N → C[C@H](/C=N\N)O[C@H](C)C(O)=P: -3
C=C(F)CNN.C=CCCl → C=C(F)CNNCCCCl: -19